Computed reactions, easiest found (electronic energies, gas phase; relative to separate molecules; products in contact; closed-shell steps only)

{
  "reactant": "C=[N+](C)[O-].CN(C)/C=C/C#N",
  "reactions_kcal_mol": [
    {
      "product": "CN1C[C@@H](C#N)[C@H](N(C)C)O1",
      "reaction_energy": -23.8,
      "barrier": 10.9,
      "error": 0.8,
      "type": "[3+2] cycloaddition"
    },
    {
      "product": "C=N[O-].CN=C=CC=[N+](C)C",
      "reaction_energy": 64.8,
      "barrier": 73.9,
      "error": 2.2,
      "type": "substitution at carbon"
    }
  ]
}

{
  "reactant": "N#C/C=C\\c1cccs1",
  "reactions_kcal_mol": [
    {
      "product": "C1=C[C@@H]2C(=C[C@H]3N=C23)S1",
      "reaction_energy": 74.9,
      "barrier": 78.3,
      "error": 0.6
    },
    {
      "product": "C1=CC=C2SC=CC2N=1",
      "reaction_energy": 66.8,
      "barrier": 90.5,
      "error": 2.1,
      "type": "ring closure (ring of 6)"
    },
    {
      "product": "[c-]1ccc2sccc2[nH+]1",
      "reaction_energy": 23.1,
      "barrier": 90.5,
      "error": 0.7
    }
  ]
}